Lowest calculated barriers found (gas phase, electronic energies; relative to separate molecules; closed-shell steps only; ±0.7 kcal/mol)

Reactant: CC(O)(Br)C=N.CP1C=NC1Cl
Product: CP1C(Cl)=N[C@@H]1NC[C@@](C)(O)Br
Barrier: 34 kcal/mol
Reaction energy: -20 kcal/mol

Reactant: CC(O)(Br)C=N.CP1C=NC1Cl
Product: CP(/C=N\CCl)OC(C)(Br)C=N
Barrier: 51 kcal/mol
Reaction energy: -23 kcal/mol

* * *

Reactant: CCB(C)C.NC1=CPCC1
Product: CC/C(N)=C\PC(C)B(C)C
Barrier: 92 kcal/mol
Reaction energy: -9 kcal/mol

* * *

Reactant: CC(C)=C/C(F)=C/CN
Product: C=C/C(F)=C\C(C)(C)N
Barrier: 76 kcal/mol
Reaction energy: 0 kcal/mol

Reactant: CC(C)=C/C(F)=C/CN
Product: CC(C)=C[C@@H](F)[C@@H]1CN1
Barrier: 88 kcal/mol
Reaction energy: +13 kcal/mol

Reactant: CC(C)=C/C(F)=C/CN
Product: CC(C)/C=C(\F)C1CN1
Barrier: 96 kcal/mol
Reaction energy: +13 kcal/mol